Lowest calculated barriers found (gas phase, no zero-point energy; products apart; machine-learned potential)

From OC(O)Cc1cccs1
1. O.O=CCc1cccs1; Ea = 47 ± 1 kcal/mol, energy change 13 ± 1 kcal/mol
2. O[C@@H]1C[C@@H]2SC=C[C@H]2O1; Ea = 79 ± 1 kcal/mol, energy change 26 ± 1 kcal/mol
3. Cc1cccs1.O=CO; Ea = 81 ± 1 kcal/mol, energy change 2 ± 1 kcal/mol
4. OC1(O)CC12C=CCS2; Ea = 93 ± 1 kcal/mol, energy change 32 ± 1 kcal/mol
From CC(C)C(O)(O)CCN
1. CC(C)C(=O)CCN.O; Ea = 44 ± 1 kcal/mol, energy change 10 ± 1 kcal/mol
2. CC(C)=C(O)CCN.O; Ea = 73 ± 1 kcal/mol, energy change 21 ± 1 kcal/mol
3. CC(C)C(=O)O.CCN; Ea = 84 ± 1 kcal/mol, energy change 2 ± 1 kcal/mol
4. CCC.NCCC(=O)O; Ea = 87 ± 1 kcal/mol, energy change 2 ± 1 kcal/mol
5. C=N.CC(C)C(C)(O)O; Ea = 112 ± 1 kcal/mol, energy change 25 ± 1 kcal/mol
6. CCC.NCC=C(O)O; Ea = 117 ± 1 kcal/mol, energy change 23 ± 1 kcal/mol
7. C.CC1NCCC1(O)O; Ea = 118 ± 2 kcal/mol, energy change 13 ± 1 kcal/mol